Calculated reaction path (gas phase, no zero-point energy; ±0.6 kcal/mol)

C=C(CC)C(C#CN)NC → CC[C@]1(C)C(=C=N)[C@H]1NC

Reactant (Å):
C -0.43 -1.83 -0.16
C -0.49 -0.51 -0.28
C -1.75 0.28 -0.48
C -3.04 -0.53 -0.45
C 0.77 0.35 -0.20
C 0.79 1.06 1.08
C 0.78 1.64 2.14
N 0.70 2.31 3.32
N 1.99 -0.43 -0.38
C 2.27 -0.71 -1.78
H 0.52 -2.32 -0.01
H -1.33 -2.44 -0.20
H -1.79 1.06 0.29
H -1.68 0.81 -1.43
H -3.06 -1.27 -1.25
H -3.90 0.12 -0.57
H -3.14 -1.06 0.50
H 0.68 1.11 -0.99
H 0.72 1.71 4.12
H 1.36 3.06 3.41
H 2.75 0.08 0.04
H 2.32 0.20 -2.40
H 1.50 -1.35 -2.18
H 3.22 -1.23 -1.86

Transition state (Å), 48 kcal/mol above it:
C -0.20 -0.94 1.03
C -0.33 0.06 0.06
C -1.67 0.69 -0.23
C -2.84 -0.29 -0.24
C 0.85 0.73 -0.57
C 0.90 1.70 0.57
C 0.94 1.43 1.80
N 0.51 0.85 2.87
N 2.03 -0.09 -0.68
C 2.05 -0.85 -1.92
H 0.74 -1.49 1.02
H -1.09 -1.52 1.24
H -1.85 1.46 0.53
H -1.61 1.21 -1.18
H -2.67 -1.11 -0.93
H -3.75 0.23 -0.55
H -3.03 -0.71 0.75
H 0.58 1.21 -1.52
H -0.05 -0.20 2.15
H 1.24 0.43 3.44
H 2.85 0.49 -0.61
H 1.95 -0.22 -2.82
H 1.23 -1.57 -1.92
H 2.98 -1.41 -1.99

Product (Å), at 0 kcal/mol:
C -0.41 -1.15 1.23
C -0.37 0.18 0.52
C -1.71 0.76 0.11
C -2.47 -0.11 -0.88
C 0.81 0.48 -0.40
C 0.68 1.14 0.92
C 1.20 1.90 1.81
N 1.63 2.73 2.62
N 1.83 -0.51 -0.58
C 1.57 -1.32 -1.76
H 0.60 -1.49 1.44
H -0.91 -1.91 0.63
H -2.31 0.93 1.01
H -1.53 1.75 -0.33
H -1.86 -0.30 -1.77
H -3.39 0.38 -1.20
H -2.74 -1.07 -0.45
H 0.56 1.10 -1.26
H -0.95 -1.06 2.17
H 2.27 2.35 3.31
H 2.73 -0.05 -0.65
H 1.45 -0.73 -2.68
H 0.66 -1.90 -1.61
H 2.39 -2.02 -1.91

Bond lengths, start to saddle to product (Å; atoms in order): N8-H19 1.01, 1.39, 4.61; C1-H19 5.68, 1.35, 1.09; C2-C6 2.44, 2.11, 1.48


C=CN(C)CBr → C=CBr.C=NC

Reactant (Å):
C 1.40 0.86 -1.28
C 1.17 0.15 -0.17
N -0.01 -0.52 0.15
C -1.15 -0.32 -0.72
C -0.28 -0.71 1.50
Br -0.98 0.96 2.44
H 2.37 1.29 -1.44
H 0.64 1.02 -2.03
H 1.95 0.02 0.57
H -0.88 -0.59 -1.74
H -1.49 0.72 -0.69
H -1.96 -0.97 -0.39
H -1.08 -1.42 1.67
H 0.61 -0.95 2.07

Transition state (Å), 63 kcal/mol above it:
C 1.20 1.26 -0.97
C 0.91 0.81 0.27
N -0.21 -0.54 0.34
C -1.31 -0.50 -0.60
C 0.03 -1.54 1.07
Br -0.33 1.98 1.52
H 2.23 1.22 -1.28
H 0.49 1.78 -1.59
H 1.69 0.43 0.91
H -0.89 -0.27 -1.58
H -1.98 0.30 -0.30
H -1.83 -1.46 -0.63
H -0.57 -2.44 1.03
H 0.87 -1.49 1.76

Product (Å), at 24 kcal/mol:
C 1.50 2.53 -1.10
C 0.76 1.84 -0.24
N -0.05 -1.33 0.53
C -1.29 -1.19 -0.21
C 0.08 -2.35 1.26
Br -0.67 2.63 0.71
H 2.30 2.04 -1.62
H 1.32 3.58 -1.30
H 0.88 0.79 -0.01
H -1.06 -1.11 -1.27
H -1.77 -0.25 0.09
H -1.98 -2.02 -0.05
H -0.70 -3.12 1.34
H 0.99 -2.49 1.83

Changing bonds at start, saddle and product (Å; atoms numbered as listed): C2-N3 1.39, 1.75, 3.36; C5-Br6 2.03, 3.58, 5.07; C2-Br6 3.48, 2.12, 1.89